Computed reactant, transition state and product (gas phase, electronic energies; machine-learned potential, ±2 kJ/mol)

NCC(=O)C(=O)CO → O=C1CNC1(O)CO

15
reactant, positions in Å
O -0.651 1.825 -0.734
C 0.014 0.978 -0.186
C -0.158 -0.482 -0.606
O 0.704 -1.299 -0.361
C 1.049 1.257 0.876
N 0.798 0.391 2.024
C -1.400 -0.850 -1.367
O -1.381 -2.193 -1.754
H 0.928 2.298 1.163
H 2.041 1.137 0.427
H 1.215 0.784 2.855
H 1.205 -0.521 1.873
H -2.258 -0.631 -0.724
H -1.482 -0.193 -2.235
H -0.584 -2.580 -1.370

15
transition state, 200 kJ/mol above the reactant
O 0.469 1.890 -1.683
C 0.511 1.185 -0.723
C 0.061 -0.267 -0.425
O 0.963 -1.227 -0.744
C 1.019 1.382 0.715
N 0.595 -0.010 1.032
C -1.384 -0.666 -0.599
O -1.569 -1.948 -0.052
H 0.447 2.137 1.249
H 2.084 1.550 0.843
H 0.003 -0.164 1.839
H 1.290 -0.881 0.518
H -2.060 0.022 -0.092
H -1.601 -0.637 -1.671
H -0.787 -2.445 -0.328

15
product, 45 kJ/mol relative to the reactant
O 0.830 1.752 -1.694
C 0.637 1.153 -0.681
C 0.236 -0.298 -0.326
O 0.882 -1.378 -0.925
C 0.734 1.461 0.814
N 0.685 -0.005 1.042
C -1.254 -0.549 -0.478
O -1.638 -1.671 0.289
H -0.135 2.020 1.167
H 1.648 1.943 1.154
H 0.043 -0.327 1.756
H 1.782 -1.389 -0.588
H -1.820 0.300 -0.099
H -1.484 -0.679 -1.537
H -1.104 -2.410 -0.016

Bond lengths, start to saddle to product (Å; atoms in order): N6-H12 1.01, 1.23, 2.40; C3-N6 2.93, 1.57, 1.47; O4-H12 2.42, 1.35, 0.96


CC1=CC(=N)C(F)O1 → CC(=O)/C=C1/NC1F ([1,5] shift of a group)

14
reactant, positions in Å
C 0.041 2.262 -0.273
C -0.016 0.795 -0.101
C 0.655 -0.035 0.712
C 0.159 -1.377 0.463
N 0.358 -2.516 0.996
C -0.792 -1.222 -0.714
F -0.226 -1.748 -1.840
O -0.935 0.166 -0.903
H 0.260 2.503 -1.311
H -0.924 2.703 -0.026
H 0.807 2.691 0.367
H 1.411 0.250 1.424
H 1.048 -2.446 1.743
H -1.769 -1.676 -0.582

14
transition state, 241 kJ/mol above the reactant
C 0.066 2.401 -0.237
C -0.124 0.910 -0.275
C 0.596 0.071 0.643
C 0.153 -1.217 0.553
N 0.158 -2.468 0.975
C -0.655 -1.688 -0.538
F -0.092 -1.965 -1.679
O -0.936 0.425 -1.087
H 0.263 2.761 -1.243
H -0.860 2.862 0.105
H 0.877 2.690 0.426
H 1.295 0.450 1.367
H 1.009 -2.849 1.379
H -1.670 -2.032 -0.434

14
product, 141 kJ/mol relative to the reactant
C 0.242 2.573 -0.212
C -0.160 1.143 -0.461
C 0.243 0.172 0.582
C -0.093 -1.108 0.456
N -0.043 -2.373 1.030
C -0.587 -2.217 -0.318
F 0.185 -2.635 -1.350
O -0.780 0.810 -1.452
H -0.090 3.197 -1.035
H -0.201 2.922 0.722
H 1.325 2.641 -0.105
H 0.798 0.513 1.445
H 0.863 -2.817 1.115
H -1.624 -2.474 -0.466

Changing bonds at start, saddle and product (Å; atoms numbered as listed): C6-O8 1.41, 2.20, 3.24; N5-C6 2.43, 1.89, 1.46


N#Cc1ccc(C(=C=O)CC2CO2)cc1 → N#Cc1ccc(C(=C=O)CCC=O)cc1

24
reactant, positions in Å
C 0.517 -0.720 -0.966
C 0.825 0.435 -1.894
C 0.385 -1.921 -1.506
O 0.278 -2.971 -1.989
C 0.318 -0.555 0.478
C 0.363 0.717 1.057
C 0.174 0.886 2.421
C -0.065 -0.216 3.237
C -0.266 -0.044 4.645
N -0.428 0.092 5.784
C -0.108 -1.495 2.674
C 0.082 -1.658 1.315
C -0.402 1.237 -2.235
C -1.085 1.059 -3.513
O -0.238 2.191 -3.281
H 1.569 1.079 -1.421
H 1.272 0.074 -2.820
H 0.542 1.588 0.445
H 0.209 1.875 2.854
H -0.289 -2.352 3.305
H 0.050 -2.657 0.899
H -0.991 1.596 -1.396
H -0.694 0.337 -4.221
H -2.139 1.290 -3.598

24
transition state, 252 kJ/mol above the reactant
C 0.514 -0.748 -0.872
C 0.649 0.394 -1.859
C 0.544 -1.973 -1.378
O 0.590 -3.038 -1.830
C 0.307 -0.566 0.568
C 0.262 0.718 1.123
C 0.087 0.895 2.489
C -0.052 -0.209 3.328
C -0.227 -0.028 4.738
N -0.367 0.114 5.879
C -0.022 -1.496 2.783
C 0.155 -1.668 1.424
C -0.689 0.799 -2.351
C -0.821 1.324 -3.727
O 0.339 1.887 -4.095
H 1.195 1.212 -1.386
H 1.261 0.131 -2.729
H 0.365 1.590 0.495
H 0.061 1.891 2.908
H -0.135 -2.355 3.431
H 0.177 -2.673 1.023
H -1.481 0.946 -1.623
H -1.255 0.582 -4.424
H -1.576 2.134 -3.640

24
product, -95 kJ/mol relative to the reactant
C 0.578 -0.862 -1.039
C 0.653 0.290 -2.016
C 0.763 -2.084 -1.510
O 0.934 -3.151 -1.933
C 0.308 -0.677 0.391
C 0.291 0.608 0.945
C 0.059 0.797 2.300
C -0.159 -0.299 3.132
C -0.393 -0.106 4.532
N -0.581 0.049 5.665
C -0.148 -1.588 2.592
C 0.077 -1.770 1.241
C -0.715 0.894 -2.303
C -0.648 2.140 -3.142
O 0.383 2.642 -3.520
H 1.323 1.056 -1.627
H 1.104 -0.042 -2.951
H 0.471 1.471 0.322
H 0.053 1.794 2.716
H -0.320 -2.439 3.236
H 0.074 -2.775 0.840
H -1.244 1.146 -1.379
H -1.360 0.175 -2.817
H -1.620 2.593 -3.400

Bond lengths, start to saddle to product (Å; atoms in order): C13-O15 1.43, 2.30, 2.40; C14-H23 1.08, 1.11, 2.11; C13-H23 2.20, 2.16, 1.09